Loss of hydrogen: 12 computed examples (electronic energies, gas phase; products apart; closed-shell steps only; from a machine-learned potential)

(barrier, reaction energy; kcal/mol)
OC1CCCC1 → C=CCCC=O.[H][H]: 95.1 ± 0.2, 41.9 ± 0.2
CNC(CN)C(=O)S → C/[NH+]=C(/CN)C(=O)[S-].[H][H]: 57.6 ± 0.6, 29.5 ± 0.6
CNC(C)CC(O)O → C/N=C(/C)CC(O)O.[H][H]: 104.6 ± 0.6, 29.3 ± 0.6
N/C=C(\CCl)SS → N=C/C(=C\Cl)SS.[H][H]: 73.8 ± 0.5, 37.2 ± 0.5
CNC(C)CC(O)O → CNC(C)CC(=O)O.[H][H]: 80.2 ± 0.6, 7.0 ± 0.6
O=C1CC=C(Br)C1 → O=C1C=CC(Br)=C1.[H][H]: 72.6 ± 0.5, 38.7 ± 0.5
NC1CCCC1 → N=C1CCCC1.[H][H]: 101.4 ± 0.4, 26.0 ± 0.4
CC(C)/C(O)=C/NO → CC(C)C(=O)/C=N/O.[H][H]: 66.4 ± 0.6, 12.1 ± 0.6
CC(C)(CS)CBr → CC(C)(C=S)CBr.[H][H]: 83.9 ± 0.5, 35.3 ± 0.5
ClC1CCCC1 → ClC1C=CCC1.[H][H]: 116.6 ± 2.1, 34.2 ± 0.4
CC1(C)NCC(O)O1 → CC1(C)N=CC(O)O1.[H][H]: 107.8 ± 0.6, 29.1 ± 0.6
CN(C)[SiH2]C=O → CN(C)[SiH]=C=O.[H][H]: 55.7 ± 0.4, 35.7 ± 0.4